Calculated reaction energies (electronic energies, gas phase; relative to separate molecules; products apart, ions in contact; closed-shell steps only)

reactant: C[BH2-]OC(=[NH2+])/C=C/C(C)=O
product: CBO/C(N)=C\CC(C)=O
reaction energy: -84 ± 3 kJ/mol

* * *

reactant: C=C1C=NCSC1(C)O
product: C=C(/C=N\CS)C(C)=O
reaction energy: 46 ± 3 kJ/mol

reactant: C=C1C=NCSC1(C)O
product: C/C(O)=C(C)/C=N\C=S
reaction energy: 39 ± 3 kJ/mol

reactant: C=C1C=NCSC1(C)O
product: CC1=CN=CSC1(C)O
reaction energy: -35 ± 3 kJ/mol

reactant: C=C1C=NCSC1(C)O
product: C[C@]12C=NCS[C@@]1(C)O2
reaction energy: 42 ± 3 kJ/mol

reactant: C=C1C=NCSC1(C)O
product: C=C(O)C(=C)/C=N\CS
reaction energy: 87 ± 3 kJ/mol

reactant: C=C1C=NCSC1(C)O
product: C=C=CN=C.CC(O)=S
reaction energy: 183 ± 3 kJ/mol

reactant: C=C1C=NCSC1(C)O
product: C=C/C=N\CSC(C)=O
reaction energy: 14 ± 3 kJ/mol

* * *

reactant: CC1=C(OC(C)(C)O)B1
product: C/C=[BH-]/C#[O+].CC(C)=O
reaction energy: 2 ± 3 kJ/mol

reactant: CC1=C(OC(C)(C)O)B1
product: CC(C)=O.CC1=C(O)B1
reaction energy: 44 ± 3 kJ/mol

reactant: CC1=C(OC(C)(C)O)B1
product: C=C(C)O.CC1=C(O)B1
reaction energy: 90 ± 3 kJ/mol

reactant: CC1=C(OC(C)(C)O)B1
product: C=C(C)OC1=C(C)B1.O
reaction energy: 97 ± 3 kJ/mol

reactant: CC1=C(OC(C)(C)O)B1
product: C.CC(=O)OC1=C(C)B1
reaction energy: 13 ± 3 kJ/mol

* * *

reactant: C[C@H](N)/C=C/[C@H](Cl)CO
product: C=O.CC(N)C/C=C/Cl
reaction energy: 88 ± 3 kJ/mol

reactant: C[C@H](N)/C=C/[C@H](Cl)CO
product: CC([NH3+])C=C=CCO.[Cl-]
reaction energy: 61 ± 3 kJ/mol

reactant: C[C@H](N)/C=C/[C@H](Cl)CO
product: C=C(Cl)/C=C/C(C)N.O
reaction energy: 38 ± 3 kJ/mol

reactant: C[C@H](N)/C=C/[C@H](Cl)CO
product: C[C@H](N)C[C@H]1OC[C@H]1Cl
reaction energy: 38 ± 3 kJ/mol

reactant: C[C@H](N)/C=C/[C@H](Cl)CO
product: C=O.CC(N)/C=C/CCl
reaction energy: 90 ± 3 kJ/mol

* * *

reactant: C[C@]1(O)[BH2-][C@H]1C=[NH2+]
product: [BH3-]C/C(O)=C/C=[NH2+]
reaction energy: 54 ± 2 kJ/mol

reactant: C[C@]1(O)[BH2-][C@H]1C=[NH2+]
product: CC1=CC=[NH+][BH2-]1.O
reaction energy: -96 ± 2 kJ/mol

* * *

reactant: C=NC(C)(O)OC(=C)C
product: CC(=O)CC/N=C(/C)O
reaction energy: -103 ± 3 kJ/mol

reactant: C=NC(C)(O)OC(=C)C
product: C=NC(C)=O.CC(C)=O
reaction energy: -32 ± 3 kJ/mol

reactant: C=NC(C)(O)OC(=C)C
product: C=C(C)O.C=NC(C)=O
reaction energy: 14 ± 3 kJ/mol

reactant: C=NC(C)(O)OC(=C)C
product: C=NC(=C)O.CC(C)=O
reaction energy: 29 ± 3 kJ/mol

reactant: C=NC(C)(O)OC(=C)C
product: C=C(C)OC(C)=O.C=N
reaction energy: 4 ± 3 kJ/mol

reactant: C=NC(C)(O)OC(=C)C
product: C=C(C)OC/N=C(\C)O
reaction energy: -34 ± 3 kJ/mol

* * *

reactant: C[C@@H]1C[C@]2(CO2)C1
product: C[C@@H]1C[C@@H](C=O)C1
reaction energy: -88 ± 1 kJ/mol

reactant: C[C@@H]1C[C@]2(CO2)C1
product: CC1C=C(CO)C1
reaction energy: -26 ± 1 kJ/mol

reactant: C[C@@H]1C[C@]2(CO2)C1
product: C=C1CO1.C=CC
reaction energy: 125 ± 1 kJ/mol

* * *

reactant: CC#CNSC.CCCSCF
product: CCCS[C@H](F)[C@@H](C)[C]NSC
reaction energy: -28 ± 4 kJ/mol

reactant: CC#CNSC.CCCSCF
product: CCCSC(F)/C(C)=[C-]\[NH2+]SC
reaction energy: 84 ± 4 kJ/mol

* * *

reactant: C=C1/C(=C\NC)OCC1C
product: C/N=C/C1=C(C)C(C)CO1
reaction energy: -33 ± 3 kJ/mol

reactant: C=C1/C(=C\NC)OCC1C
product: C=C(C#CNC)C(C)CO
reaction energy: 112 ± 3 kJ/mol

* * *

reactant: CC[C@H]1[C@@H](C)C[C@]1(N)NN
product: CC[C@@H]1C(N)=C[C@@H]1C.NN
reaction energy: 102 ± 3 kJ/mol

reactant: CC[C@H]1[C@@H](C)C[C@]1(N)NN
product: CCC(C(=N)NN)C(C)C
reaction energy: -72 ± 3 kJ/mol

* * *

reactant: C=C1NCN(CCC)C1(C)N
product: C=C1[N-]C[NH+](CCC)C1(C)N
reaction energy: 141 ± 3 kJ/mol

reactant: C=C1NCN(CCC)C1(C)N
product: C=C(NCNCCC)C(C)=N
reaction energy: 17 ± 3 kJ/mol

reactant: C=C1NCN(CCC)C1(C)N
product: CCCN1CN[C@]2(C)N[C@]12C
reaction energy: 38 ± 3 kJ/mol

reactant: C=C1NCN(CCC)C1(C)N
product: [CH-]=C1[NH2+]CN(CCC)C1(C)N
reaction energy: 281 ± 3 kJ/mol

reactant: C=C1NCN(CCC)C1(C)N
product: C[C@H]1CN2CN[C@@]1(C)[C@@]2(C)N
reaction energy: -35 ± 3 kJ/mol

* * *

reactant: CC[C@H]1[BH2-]OC(=[SH+])[C@@H]1C
product: CC[C@H]1[BH2-][OH+]C(=S)[C@@H]1C
reaction energy: 46 ± 3 kJ/mol

reactant: CC[C@H]1[BH2-]OC(=[SH+])[C@@H]1C
product: BC(CC)CC.O=C=S
reaction energy: 38 ± 3 kJ/mol

reactant: CC[C@H]1[BH2-]OC(=[SH+])[C@@H]1C
product: CC.CC1=C[BH2-]OC1=[SH+]
reaction energy: 34 ± 3 kJ/mol

reactant: CC[C@H]1[BH2-]OC(=[SH+])[C@@H]1C
product: C[C@@H]1[C@@H]2[BH2-][OH+][C@@]1(S)CC2
reaction energy: 22 ± 3 kJ/mol

reactant: CC[C@H]1[BH2-]OC(=[SH+])[C@@H]1C
product: C=C.C[C@@H]1CBO[C@@H]1S
reaction energy: -9 ± 3 kJ/mol